Computed reactions, easiest found (gas phase, no zero-point energy; reactants and products apart; from a machine-learned potential, ±3 kJ/mol)

product, barrier, reaction energy (kJ/mol)

C#CCSC.NC1=C(O)CC1
CSC/C=C/C1(N)CCC1=O	100	-214  (addition)
CSC/C=C/C1(O)CCC1=N	140	-185  (addition)
C=C(CSC)C1(N)CC=C1O	156	-169  (addition)
C[C@@H]1[C@@H](O)[C@@]1(Cl)Br
Br.C/C=C(\Cl)C=O	122	-29  (loss of hydrogen bromide)
C[C@H](C=O)[C@H](Cl)Br	312	-82
FCC1CSC1.O=C(Br)C1CP1
[O-]/C(Br)=C/CP[S+]1CC(CF)C1	148	79